[1,2] hydrogen shift: 6 computed examples (electronic energies, gas phase; closed-shell steps only)

barrier, reaction energy in kJ/mol
CN[C@@]12[C]NC[C@@H]1O2>>CN[C@@]12C=NC[C@@H]1O2  189 ± 2  -130 ± 2
C=C(C)N(C)/C=C(/C)F>>C=C(C)N(C)[C]C(C)F  262 ± 3  +138 ± 3
CCC1=CSCC1>>CCC1[C]SCC1  267 ± 2  +176 ± 2
CC/C(=C/N)C(C)N>>CC[C@@H]([C]N)[C@H](C)N  276 ± 2  +141 ± 2
ClC1CN=C(Br)C1>>ClC1C=[NH+][C-](Br)C1  316 ± 2  +149 ± 2
O=C(CF)C(=O)c1ccncc1>>O=C(CF)/C([O-])=C1/C=C[N+]#CC1  413 ± 9  +319 ± 9